Computed reactions, easiest found (gas phase, electronic energies; reactants and products apart; closed-shell steps only; from a machine-learned potential)

CC[C@](Cl)(C[C@H](C)S)OC

| product | barrier (kcal/mol) | reaction energy (kcal/mol) |
|---|---|---|
| C/C=C(/CC(C)S)OC.Cl | 32.3 ± 0.7 | 20.1 ± 0.7 |
| CCC(=O)CC(C)S.CCl | 67.6 ± 0.7 | 1.7 ± 0.7 |
| C/C=C/C(Cl)(CC)OC.S | 68.8 ± 0.7 | 19.8 ± 0.7 |
| CC=S.CCC(C)(Cl)OC | 82.1 ± 0.7 | 19.7 ± 0.7 |

POCCCS

| product | barrier (kcal/mol) | reaction energy (kcal/mol) |
|---|---|---|
| OCCCSP | 45.5 ± 0.4 | -3.7 ± 0.4 |
| C=CCS.OP | 68.3 ± 0.4 | 16.1 ± 0.4 |
| C1CSC1.OP | 68.4 ± 0.4 | 15.2 ± 0.4 |
| C=CCOP.S | 78.3 ± 0.4 | 22.1 ± 0.4 |
| O=CCCS.P | 81.1 ± 0.4 | 18.4 ± 0.4 |
| OCCC(P)S | 86.5 ± 0.5 | 6.9 ± 0.4 |

CC1=C(C)C1O.CNC1=NC1

| product | barrier (kcal/mol) | reaction energy (kcal/mol) |
|---|---|---|
| CC1=C(C)C1OC1=NC1.CN | 46.5 ± 0.8 | 5.1 ± 0.8 |

C[C@H]1N(N)[C@@]1(S)CO

| product | barrier (kcal/mol) | reaction energy (kcal/mol) |
|---|---|---|
| CC(NN)C(=S)CO | 31.0 ± 0.6 | -10.6 ± 0.6 |
| CC(N=N)[C-]([SH2+])CO | 51.3 ± 0.6 | 45.8 ± 0.6 |
| CCN(N)C(=S)CO | 51.6 ± 0.6 | -26.6 ± 0.6 |
| C=CC(S)(CO)NN | 58.9 ± 0.6 | -8.0 ± 0.6 |
| C[C-]1N([NH3+])C1(S)CO | 66.2 ± 0.6 | 60.9 ± 0.6 |
| C[C@@H](N=N)[C@H](S)CO | 82.0 ± 0.6 | -12.6 ± 0.6 |

CC=C=C=C(F)NC

| product | barrier (kcal/mol) | reaction energy (kcal/mol) |
|---|---|---|
| CCC#C/C(F)=N/C | 41.7 ± 0.6 | -15.4 ± 0.6 |
| CC=C=C/C(F)=N/C | 46.3 ± 0.6 | -19.6 ± 0.6 |
| CC=C=C=C=NC.F | 50.2 ± 0.6 | 15.1 ± 0.6 |
| CC#CC#CNC.F | 65.4 ± 0.6 | 17.3 ± 0.6 |

CC[C@]1(CBr)O[C@@H]1C

| product | barrier (kcal/mol) | reaction energy (kcal/mol) |
|---|---|---|
| C/C=C(\CBr)C(C)O | 61.5 ± 0.6 | -8.8 ± 0.6 |
| C=CC(O)(CC)CBr | 61.6 ± 0.6 | -7.3 ± 0.6 |
| CCC(CBr)C(C)=O | 62.6 ± 2.2 | -22.5 ± 0.6 |